Calculated relative energies of isomers, kJ/mol (electronic energies, gas phase; best shapes found; machine-learned potential, ±2 kJ/mol)

| isomer | energy |
|---|---|
| C[C@@H](CS)[C@H](C)C=O | 0 |
| CC(C)(CO)C1CS1 | 22 |
| C/C(=C\O)C(C)CS | 35 |
| C=CCC(C)(S)CO | 44 |
| C[C@]1(CO)C[C@H]1CS | 61 |
| CC1(CCCS)CO1 | 79 |

| isomer | energy |
|---|---|
| CC1=NCSC(C)/C1=C\O | 0 |
| CC1=C(CO)C(C)SC=N1 | 2 |
| C/C=C(CO)/C(C)=N\C=S | 84 |

| isomer | energy |
|---|---|
| C=C(Cl)/N=C1/C=CCC1 | 0 |
| C=C(Cl)/N=C1\C[C@H]2C[C@@H]12 | 130 |
| C=CCC=C=NC(=C)Cl | 135 |
| C/C(Cl)=N/C1=C[C@H]2C[C@@H]12 | 162 |

| isomer | energy |
|---|---|
| CP(C)(=O)CCC#N | 0 |
| CP(C)(=O)CC=C=N | 110 |
| CP(C)(O)=CCC#N | 148 |
| C=P1(C)CCC(=N)O1 | 152 |
| C=P(C)(O)CCC#N | 155 |
| C[P+](C)(O)C[CH-]C#N | 207 |
| C=C=NP1(C)(C)CO1 | 298 |